Computed reactions, easiest found (electronic energies, gas phase; reactants and products apart)

Reactions of C=C(C)C(F)(Cl)SS

| product | barrier (kJ/mol) | reaction energy (kJ/mol) | kind |
|---|---|---|---|
| CC1(C)S(=S)C1(F)Cl | 154 ± 9 | 59 ± 2 |  |
| C/C(CCl)=C(\F)SS | 201 ± 2 | -1 ± 2 | [1,3] shift of a group |
| CC1CS(=S)C1(F)Cl | 236 ± 9 | 46 ± 2 |  |
| C[C@@]1(Cl)C[C@]1(F)SS | 239 ± 2 | 37 ± 2 |  |

Reactions of B1OC2=CP12.OCC1(O)C=N1

| product | barrier (kJ/mol) | reaction energy (kJ/mol) | kind |
|---|---|---|---|
| C#CO/[BH-]=P\[OH+]C1(CO)C=N1 | 74 ± 9 | -29 ± 3 |  |

Reactions of C=NC1=C(C)C(O)OC1

| product | barrier (kJ/mol) | reaction energy (kJ/mol) | kind |
|---|---|---|---|
| C=C1/C(=N\C)COC1O | 159 ± 3 | 14 ± 3 | [1,5] hydrogen shift |
| C=N/C(CO)=C(\C)C=O | 186 ± 3 | 22 ± 3 |  |
| C=Nc1cocc1C.O | 254 ± 3 | 12 ± 3 | loss of water |
| C=NC(=C)C(C)C(=O)O | 277 ± 3 | -71 ± 3 |  |
| O[C@@H]1OCC2=NCC[C@@H]21 | 304 ± 3 | -61 ± 3 |  |
| C=N[C@@H]1CO[C@H]2O[C@]21C | 312 ± 3 | 58 ± 3 |  |
| C/N=C1/CO[C@@H]2O[C@]12C | 363 ± 3 | 61 ± 3 |  |

Reactions of CN1CC=C1F.N=C1CC=CO1

| product | barrier (kJ/mol) | reaction energy (kJ/mol) | kind |
|---|---|---|---|
| CN1C[C@@H]([C@@H]2C=CC(=N)O2)[C@@H]1F | 147 ± 4 | -154 ± 4 | addition |
| CN1CC[C@@]1(F)[C@@H]1C=CC(=N)O1 | 156 ± 4 | -166 ± 4 | addition |
| CN1C=C[C@@]1(F)[C@@H]1CCC(=N)O1 | 173 ± 4 | -113 ± 4 | addition |
| CN1C=C[C@@]1(F)[C@@]1(N)CC=CO1 | 204 ± 4 | -73 ± 4 | addition |